Lowest calculated barriers found (electronic energies, gas phase; products apart; closed-shell steps only; from a machine-learned potential, ±0.02 eV)

reaction, barrier, reaction energy (eV)
CC1=C(N(C)N)N(C)OC1>>C=N/C(=C(/C)CO)N(C)N  2.59  -1.04
C/C(S)=C1/CCBN1>>C[C@@H]1S[C@@]12CCBN2  1.79  0.03
C/C(S)=C1/CCBN1>>CC(=S)C1=CCBN1.[H][H]  2.31  1.15
C/C(S)=C1/CCBN1>>CC(S)C1=NBCC1  3.40  0.77
C=C1OC[C@@H](F)[C@@]1(C)OC>>C=O.CC1=C(C)C(F)CO1  2.10  0.11